Lowest calculated barriers found (gas phase, electronic energies; reactants and products apart; machine-learned potential)

reactant: C=C/N=C(\O)C(=C)C
product: C=C(C)C(=O)/N=C\C
barrier: 26.0 ± 0.6 kcal/mol
reaction energy: -6.8 ± 0.6 kcal/mol

reactant: O=C1OC(F)(C#CBr)S1
product: O=C(F)C#CBr.O=C=S
barrier: 27.0 ± 0.6 kcal/mol
reaction energy: -19.0 ± 0.6 kcal/mol

reactant: O=C1OC(F)(C#CBr)S1
product: FC(=S)C#CBr.O=C=O
barrier: 31.1 ± 0.6 kcal/mol
reaction energy: -14.5 ± 0.6 kcal/mol

reactant: O=C1OC(F)(C#CBr)S1
product: O=C(F)OC(=S)C#CBr
barrier: 64.3 ± 0.7 kcal/mol
reaction energy: 0.0 ± 0.6 kcal/mol

reactant: O=C1OC(F)(C#CBr)S1
product: O=C1OC(=C=C(F)Br)S1
barrier: 64.7 ± 0.6 kcal/mol
reaction energy: 0.3 ± 0.7 kcal/mol

reactant: CCC1CC(C)=C1O
product: C=C(C)/C(O)=C/CC
barrier: 35.7 ± 0.3 kcal/mol
reaction energy: -7.4 ± 0.3 kcal/mol

reactant: CCC1CC(C)=C1O
product: C=C.CC1CC=C1O
barrier: 61.3 ± 0.3 kcal/mol
reaction energy: 29.1 ± 0.3 kcal/mol

reactant: CCC1CC(C)=C1O
product: C=C=C(O)C(C)CC
barrier: 103.3 ± 0.4 kcal/mol
reaction energy: 10.5 ± 0.3 kcal/mol

reactant: N=COC1(F)CN1
product: FC1=NC1.NC=O
barrier: 29.4 ± 0.5 kcal/mol
reaction energy: 15.0 ± 0.5 kcal/mol

reactant: N=COC1(F)CN1
product: N=C(F)CNC=O
barrier: 37.9 ± 0.5 kcal/mol
reaction energy: -41.0 ± 0.5 kcal/mol

reactant: N=COC1(F)CN1
product: F.N=COC1=NC1
barrier: 57.8 ± 0.5 kcal/mol
reaction energy: 21.9 ± 0.5 kcal/mol

reactant: N=COC1(F)CN1
product: C/N=C(/F)OC=N
barrier: 60.3 ± 0.5 kcal/mol
reaction energy: -15.1 ± 0.5 kcal/mol

reactant: N=COC1(F)CN1
product: C/N=C(\F)OC=N
barrier: 60.6 ± 0.5 kcal/mol
reaction energy: -17.8 ± 0.5 kcal/mol

reactant: N=COC1(F)CN1
product: FC1=CN1.NC=O
barrier: 61.3 ± 0.5 kcal/mol
reaction energy: 52.9 ± 0.5 kcal/mol

reactant: N=COC1(F)CN1
product: FC1=NC1.N=CO
barrier: 67.7 ± 0.5 kcal/mol
reaction energy: 25.8 ± 0.5 kcal/mol

reactant: C[C@]1(Br)CN[C@H]1Cl
product: CC1(Br)C=NC1.Cl
barrier: 30.6 ± 0.5 kcal/mol
reaction energy: 16.2 ± 0.5 kcal/mol

reactant: C[C@]1(Br)CN[C@H]1Cl
product: Br.C=C1CNC1Cl
barrier: 61.7 ± 0.5 kcal/mol
reaction energy: 23.7 ± 0.5 kcal/mol

reactant: C[C@]1(Br)CN[C@H]1Cl
product: Br.CC1=CNC1Cl
barrier: 64.4 ± 0.5 kcal/mol
reaction energy: 24.3 ± 0.5 kcal/mol

reactant: C[C@]1(Br)CN[C@H]1Cl
product: C[C@H]1CN[C@@]1(Cl)Br
barrier: 67.2 ± 0.6 kcal/mol
reaction energy: -0.7 ± 0.5 kcal/mol

reactant: C/C=C(\Br)NC.N#CC(N)=C=S
product: C=CC(Br)(NC)S/C=C(/N)C#N
barrier: 16.7 ± 0.8 kcal/mol
reaction energy: -27.0 ± 0.8 kcal/mol

reactant: C/C=C(\Br)NC.N#CC(N)=C=S
product: C=CC(Br)(/N=C/C(N)=C=S)NC
barrier: 40.3 ± 0.9 kcal/mol
reaction energy: -10.7 ± 0.9 kcal/mol

reactant: C/C=C(\Br)NC.N#CC(N)=C=S
product: C/C=C(\Br)N(C)C(=N)C(N)=C=S
barrier: 50.4 ± 0.8 kcal/mol
reaction energy: -18.3 ± 0.8 kcal/mol

reactant: N=C[C@]1([C@@]2(CF)CS2)C=N1
product: N#C/C(=C\N)C1(CF)CS1
barrier: 40.2 ± 2.1 kcal/mol
reaction energy: -45.2 ± 0.7 kcal/mol

reactant: C#CCC#CC(O)(CCl)OC
product: C#CCC#CC(=O)CCl.CO
barrier: 46.8 ± 0.8 kcal/mol
reaction energy: 13.6 ± 0.8 kcal/mol

reactant: C#CCC#CC(O)(CCl)OC
product: C#CCC=C=C(O)CCl.C=O
barrier: 52.9 ± 0.8 kcal/mol
reaction energy: 14.8 ± 0.8 kcal/mol

reactant: C#CCC#CC(O)(CCl)OC
product: C#CC=C=C=C(O)CCl.CO
barrier: 64.4 ± 0.8 kcal/mol
reaction energy: 23.4 ± 0.8 kcal/mol

reactant: C#CCC#CC(O)(CCl)OC
product: C#CCC#C.COC(=O)CCl
barrier: 66.1 ± 0.8 kcal/mol
reaction energy: 1.4 ± 0.8 kcal/mol

reactant: C#CCC#CC(O)(CCl)OC
product: C#CC/C=C1/OC1(CCl)OC
barrier: 74.6 ± 0.8 kcal/mol
reaction energy: 3.4 ± 0.8 kcal/mol

reactant: COC1NC(=O)CCO1
product: COC1N=C(O)CCO1
barrier: 44.8 ± 0.6 kcal/mol
reaction energy: 9.8 ± 0.6 kcal/mol

reactant: COC1NC(=O)CCO1
product: COC1NC(O)=CCO1
barrier: 67.5 ± 0.6 kcal/mol
reaction energy: 23.1 ± 0.6 kcal/mol

reactant: COC1NC(=O)CCO1
product: CO/C=N/C(=O)CCO
barrier: 68.1 ± 0.6 kcal/mol
reaction energy: 13.2 ± 0.6 kcal/mol

reactant: COC1NC(=O)CCO1
product: C=CC(=O)NC(O)OC
barrier: 73.8 ± 0.6 kcal/mol
reaction energy: 10.1 ± 0.6 kcal/mol

reactant: COC1NC(=O)CCO1
product: COCCC(=O)NC=O
barrier: 81.3 ± 0.6 kcal/mol
reaction energy: 2.2 ± 0.6 kcal/mol

reactant: COC1NC(=O)CCO1
product: O[C@]12CCO[C@H](N1)OC2
barrier: 88.2 ± 0.7 kcal/mol
reaction energy: 7.8 ± 0.6 kcal/mol

reactant: COC1NC(=O)CCO1
product: CCC(=O)NC(=O)OC
barrier: 95.4 ± 0.7 kcal/mol
reaction energy: -22.0 ± 0.6 kcal/mol

reactant: COC1NC(=O)CCO1
product: CCOC(N=C=O)OC
barrier: 106.3 ± 0.6 kcal/mol
reaction energy: 13.7 ± 0.6 kcal/mol

reactant: C=C1NC1C#N.OCCCNF
product: C[C@]1(OCCCNF)N[C@@H]1C#N
barrier: 50.3 ± 0.8 kcal/mol
reaction energy: -32.4 ± 0.8 kcal/mol

reactant: N=N[C@](O)(Cl)[C@H]1CO1
product: Cl.N=NC(=O)C1CO1
barrier: 30.9 ± 0.6 kcal/mol
reaction energy: 12.7 ± 0.6 kcal/mol

reactant: N=N[C@](O)(Cl)[C@H]1CO1
product: N#N.[OH2+][C-](Cl)C1CO1
barrier: 40.8 ± 0.8 kcal/mol
reaction energy: 28.0 ± 0.6 kcal/mol

reactant: N=N[C@](O)(Cl)[C@H]1CO1
product: N=N.O=C(Cl)C1CO1
barrier: 43.3 ± 0.6 kcal/mol
reaction energy: 11.9 ± 0.6 kcal/mol

reactant: N=N[C@](O)(Cl)[C@H]1CO1
product: CO/C=C(/O)Cl.N#N
barrier: 49.9 ± 0.6 kcal/mol
reaction energy: -47.6 ± 0.6 kcal/mol

reactant: N=N[C@](O)(Cl)[C@H]1CO1
product: Cl.OC1(C2CO2)N=N1
barrier: 54.5 ± 0.6 kcal/mol
reaction energy: 19.6 ± 0.6 kcal/mol

reactant: N=N[C@](O)(Cl)[C@H]1CO1
product: CC(=O)C(O)(Cl)N=N
barrier: 63.7 ± 2.1 kcal/mol
reaction energy: -24.9 ± 0.6 kcal/mol

reactant: CC1=C(F)OCC2(C)N=C12
product: C=C(C)N=C=C(C)C(=O)F
barrier: 12.3 ± 0.7 kcal/mol
reaction energy: -36.7 ± 0.7 kcal/mol

reactant: CC1=C(F)OCC2(C)N=C12
product: CC1=C(F)OCC1(C)C#N
barrier: 41.1 ± 2.1 kcal/mol
reaction energy: -43.5 ± 0.7 kcal/mol